Loss of hydrogen fluoride, calculated barrier and reaction energy (electronic energies, gas phase; products apart; closed-shell steps only; ±0.6 kcal/mol)

barrier, reaction energy in kcal/mol
O=NC1(F)CCNN1 | F.O=NC1=NNCC1 | 46.6 | 1.3
CC(C)OC(F)C(C)C | CC(C)=COC(C)C.F | 52.3 | 18.7
C=C(N)C(=O)CC(F)CCl | C=C(N)C(=O)/C=C/CCl.F | 59.5 | 12.9
CC(=O)[C@]1(Br)C[C@@](C)(F)O1 | C=C1CC(Br)(C(C)=O)O1.F | 61.3 | 23.1
F[C@]1(Cl)CCCS[C@H]1Br | ClC1=C(Br)SCCC1.F | 70.0 | 14.5